Easiest reactions found, calculated (electronic energies, gas phase; reactants and products apart; closed-shell steps only; from a machine-learned potential)

# C=C(CC)C(=O)C(C)=S

| product | barrier (kJ/mol) | reaction energy (kJ/mol) |
|---|---|---|
| C=C(CC)C1(O)SC1=C | 188 ± 3 | +78 ± 3 |
| C=C1C(=O)[C@@H](C)S[C@H]1C | 230 ± 9 | -73 ± 3 |
| C/C=C1\CC(C)(S)C1=O | 238 ± 3 | +10 ± 3 |
| CC(=S)C(=O)C1(C)CC1 | 319 ± 9 | +23 ± 3 |

* * *

# ClC1(Cl)CC=N1.O=C(S)C(O)F

| product | barrier (kJ/mol) | reaction energy (kJ/mol) |
|---|---|---|
| O[C@@H](F)C(=S)O[C@H]1CC(Cl)(Cl)N1 | 25 ± 4 | -85 ± 4 |
| O/C(F)=C(/S)OC1CC(Cl)(Cl)N1 | 166 ± 4 | -16 ± 4 |

* * *

# O=C=NC1=C2OC2CN1

| product | barrier (kJ/mol) | reaction energy (kJ/mol) |
|---|---|---|
| O=C1N=C2NCC=C2O1 | 61 ± 3 | -340 ± 3 |

* * *

# C[C@@H](F)[C@H]1CN1.N=CC(=O)O

| product | barrier (kJ/mol) | reaction energy (kJ/mol) |
|---|---|---|
| C[C@@H](F)[C@H]1CN1C(=O)C=N.O | 172 ± 3 | +3 ± 3 |

* * *

# CO/C=C/CO

| product | barrier (kJ/mol) | reaction energy (kJ/mol) |
|---|---|---|
| C=CC(O)OC | 259 ± 1 | -16 ± 1 |
| COC/C=C/O | 298 ± 1 | +4 ± 1 |
| C=COC.C=O | 308 ± 1 | +82 ± 1 |
| CC(C=O)CO | 325 ± 1 | -84 ± 1 |
| COCC1CO1 | 331 ± 1 | +64 ± 1 |
| C=C=COC.O | 332 ± 1 | +111 ± 1 |

* * *

# OC/C=C/c1cccs1

| product | barrier (kJ/mol) | reaction energy (kJ/mol) |
|---|---|---|
| OC[C@@H]1C=C2SC=C[C@H]21 | 243 ± 3 | +167 ± 3 |
| O[C@@H]1C[C@@H]1c1cccs1 | 279 ± 3 | +39 ± 3 |
| C=Cc1cccs1.C=O | 299 ± 9 | +84 ± 3 |
| c1csc(CC2CO2)c1 | 307 ± 3 | +57 ± 3 |
| O=CCCc1cccs1 | 313 ± 3 | -36 ± 3 |
| C1=CS/C(=C/C2CO2)C1 | 332 ± 3 | +140 ± 3 |
| C=C=Cc1cccs1.O | 332 ± 3 | +97 ± 3 |
| O/C=C/C=C=C/C=C\S | 387 ± 3 | +187 ± 3 |
| C=C=CC(=S)/C=C/CO | 451 ± 3 | +192 ± 3 |
| OCC1=CC12C=CCS2 | 458 ± 3 | +215 ± 3 |